[3,3] sigmatropic shift, calculated (gas phase, electronic energies; closed-shell steps only; from a machine-learned potential, ±3 kJ/mol)

barrier, reaction energy in kJ/mol
- C=COC(/C=C/F)OC → CO/C=C/C(F)CC=O: 123, -69
- CC=C=C1CC(N)SO1 → C/C=C1\[NH2+]C([S-])CC1=O: 174, -77
- N=CCC1(F)C=CC1 → C=CNC1C=C(F)C1: 248, 33
- O=C1[C@@H](Cl)[C@@H]1N=C=S → N#CSOC1=CC1Cl: 239, 153
- C=C(C)C(S)SN=O → C/C(=C\S)CON=S: 160, 38
- CC1(OC=O)C=C1SN → CC1=C(SN)C1OC=O: 99, -3